Loss of carbon dioxide, calculated reaction energy (gas phase, electronic energies; products apart; closed-shell steps only; machine-learned potential)

(reaction energy; kcal/mol)
CN1CCCCC1C(=O)O>>CN1CCCCC1.O=C=O  -6.1 ± 0.7
O=COCCO>>CCO.O=C=O  -19.1 ± 0.2
O=COCCCCO>>CCCCO.O=C=O  -19.4 ± 0.3
CC(C)(C)CCOC=O>>CCC(C)(C)C.O=C=O  -19.3 ± 0.4
CCCCOC=O>>CCCC.O=C=O  -19.1 ± 0.3
Cc1ccc(CCOC=O)cc1>>CCc1ccc(C)cc1.O=C=O  -18.7 ± 0.5
CC(C)CCOC=O>>CCC(C)C.O=C=O  -18.8 ± 0.3
COCCOC=O>>CCOC.O=C=O  -20.7 ± 0.3
CC#CCCOC=O>>CC#CCC.O=C=O  -19.5 ± 0.3
CC(=O)CCCOC=O>>CCCC(C)=O.O=C=O  -18.7 ± 0.4
O=COCCCO>>CCCO.O=C=O  -16.1 ± 0.3
O=COCCC(F)(F)F>>CCC(F)(F)F.O=C=O  -22.1 ± 0.6